Loss of carbon monoxide: 4 computed examples (gas phase, electronic energies; products apart; closed-shell steps only; ±0.5 kcal/mol)

(barrier, reaction energy; kcal/mol)
O=C1CC(O)C(=O)N1>>NC(=O)CC=O.[C-]#[O+]  66.7  21.3
O=C=NCNC=O>>NCN=C=O.[C-]#[O+]  86.6  12.4
O=C(F)CC#CCl>>FCC#CCl.[C-]#[O+]  95.5  21.2
CC(=O)OC1CC(=O)NC1=O>>COC1CC(=O)NC1=O.[C-]#[O+]  106.9  28.1